Calculated reactions, lowest barriers found (gas phase, no zero-point energy; reactants and products apart; ±0.8 kcal/mol)

Start: C=C1CC(S)C1.FC1=C(Br)C1
1. F[C@@H]1C[C@@]1(Br)CC1=C[C@H](S)C1; reaction energy -55 kcal/mol, barrier 25 kcal/mol  (addition)
2. C[C@]1([C@@]2(Br)C=C2F)C[C@@H](S)C1; reaction energy -38 kcal/mol, barrier 29 kcal/mol  (addition)

---

Start: C=C(F)NCO.N=CC1(O)CO1
1. N[C@@H](C/C(F)=N\CO)[C@@]1(O)CO1; reaction energy -26 kcal/mol, barrier 29 kcal/mol  (addition)

---

Start: OC1(Br)N=N1
1. N#N.O[C]Br; reaction energy -23 kcal/mol, barrier 27 kcal/mol  (retro-[2+1] cycloaddition)
2. OC1=NN1Br; reaction energy 25 kcal/mol, barrier 43 kcal/mol  ([1,3] shift of a group)
3. ON1N=C1Br; reaction energy 43 kcal/mol, barrier 79 kcal/mol  ([1,3] shift of a group)

---

Start: C=CCCC#N.N=C1[C@@H](N)[C@H]1S
1. N#CCCCCNC1=C(N)C1S; reaction energy -13 kcal/mol, barrier 47 kcal/mol  (addition)
2. N#CCCCCNC1=C(S)C1N; reaction energy -11 kcal/mol, barrier 47 kcal/mol  (addition)